Hydrogen shift: 12 computed examples (gas phase, no zero-point energy; closed-shell steps only; ±3 kJ/mol)

reaction energy in kJ/mol
CN1NCC=C1F → C[N+]1=NCC[C-]1F: 54
CC1=NOC=C(O)C1 → CC1=CC(O)=C[OH+][N-]1: 204
CC1=CCC(Cl)C(=O)N1 → CC1=[NH+]C([O-])=C(Cl)CC1: 157
N=C1CC=NNN1O → [NH-]C1=CC=NN[NH+]1O: 99
COC1=NNCCC1 → COC1=N[NH2+]C[CH-]C1: 297
CC1(C)CC(F)CN1 → CC1(C)C[C-](F)C[NH2+]1: 310
CN1CC[C@H](O)O[C@@H]1Cl → C[NH+]1C[CH-]C(O)OC1Cl: 296
Nc1ccc(CCCC=O)cc1 → N=C1C=CC(CCCC=O)=CC1: 110
Nc1ccc(C(CC=O)CCO)cc1 → N=C1C=CC(C(CC=O)CCO)=CC1: 120
COC(CC=O)Cc1ccc(N)cc1 → COC(CC=O)CC1=CCC(=N)C=C1: 113
COC[SH+]Cc1ccc(N)cc1 → COC[SH+]CC1=CCC(=N)C=C1: 149
FC1NB2OCCC=C21 → FC1[NH2+][B-]2=C1C=CCO2: 152